Calculated barriers (gas phase, no zero-point energy; relative to separate molecules; closed-shell steps only)

reactant: C1=CCC=C1.C=C(C)/C=N/C
product: C/N=C/[C@]1(C)C[C@H]2C=C[C@@H]1C2
barrier: 18.5 ± 0.8 kcal/mol

reactant: C1=CCC=C1.C=C(C)/C=N/C
product: C=N[C@H](C(=C)C)[C@@H]1C=CCC1
barrier: 34.7 ± 0.8 kcal/mol

reactant: C#C/C=N\C.C1=CCC=C1
product: C/N=C\C1=C[C@H]2C=C[C@@H]1C2
barrier: 19.2 ± 0.7 kcal/mol

reactant: C#C/C=N\C.C1=CCC=C1
product: C#CC(NC)C1C=CC=C1
barrier: 20.1 ± 0.7 kcal/mol

reactant: C#C/C=N\C.C1=CCC=C1
product: C#C[C@H](N=C)[C@@H]1C=CCC1
barrier: 32.6 ± 0.7 kcal/mol

reactant: C#C/C=N\C.C1=CCC=C1
product: CN=C=C=CC1C=CCC1
barrier: 34.4 ± 0.7 kcal/mol

reactant: C#C/C=N\C.C1=CCC=C1
product: C#C/C(=N\C)C1C=CCC1
barrier: 41.6 ± 0.7 kcal/mol

reactant: C#CCN=C.C1=CCC=C1
product: C#CCN1C[C@H]2C=C[C@@H]1C2
barrier: 19.2 ± 0.7 kcal/mol

reactant: C#CCN=C.C1=CCC=C1
product: C=NCC1=C[C@H]2C=C[C@@H]1C2
barrier: 22.4 ± 0.7 kcal/mol

reactant: C#CCN=C.C1=CCC=C1
product: C#CCNCC1C=CC=C1
barrier: 23.1 ± 0.7 kcal/mol

reactant: C#CCN=C.C1=CCC=C1
product: C#C/C=N\CC1CC=CC1
barrier: 29.2 ± 0.7 kcal/mol

reactant: C1=CCC=C1.C=NCOc1ccccc1
product: CN(COc1ccccc1)C1C=CC=C1
barrier: 43.0 ± 1.1 kcal/mol

reactant: C=NCC1CO1.C=[N+]=[N-]
product: C1CN(CC2CO2)N=N1
barrier: 14.4 ± 0.7 kcal/mol

reactant: C=NCC1CO1.C=[N+]=[N-]
product: C1OC1CN1CN=NC1
barrier: 20.6 ± 0.6 kcal/mol

reactant: C=NCC1CO1.C=[N+]=[N-]
product: C=[N+]([NH-])C/N=C/C1CO1
barrier: 39.4 ± 0.6 kcal/mol

reactant: C=NCC1CO1.C=[N+]=[N-]
product: C=NCC=O.C=NN=C
barrier: 40.5 ± 0.6 kcal/mol

reactant: C=NCC1CO1.C=[N+]=[N-]
product: C=NN/C=N\CC1CO1
barrier: 51.7 ± 0.6 kcal/mol

reactant: C=NCC1CO1.C=[N+]=[N-]
product: C=NC/C=N/N=C.C=O
barrier: 53.4 ± 2.1 kcal/mol

reactant: C=NCCC.C=[N+]=[N-]
product: CCCN1CCN=N1
barrier: 16.1 ± 0.6 kcal/mol

reactant: C=NCCC.C=[N+]=[N-]
product: CCCN1CN=NC1
barrier: 20.4 ± 0.6 kcal/mol

reactant: C=NCCC.C=[N+]=[N-]
product: C=NN1CN1CCC
barrier: 30.8 ± 0.6 kcal/mol

reactant: C=NCCC.C=[N+]=[N-]
product: C=[N+]([CH2-])CCC.N#N
barrier: 37.6 ± 2.1 kcal/mol

reactant: C=NCCC.C=[N+]=[N-]
product: C=NN(CCC)N=C
barrier: 84.7 ± 2.1 kcal/mol

reactant: C/N=C/C#N.CNC
product: CNCC1=NC1NC
barrier: 72.0 ± 0.6 kcal/mol

reactant: C=NCN(C)C.CNC
product: CN(C)CNCN(C)C
barrier: 33.7 ± 0.6 kcal/mol